Isomers, calculated energies in kcal/mol (gas phase, electronic energies; best shapes found; ±0.6 kcal/mol)

| isomer | energy |
|---|---|
| C=C1C(=O)CCC1=S | 0 |
| O=C1SC2=C1CCC2 | 10 |
| C=CC1=C(C)C(=O)S1 | 11 |
| C=C1C(=O)SC12CC2 | 20 |

| isomer | energy |
|---|---|
| CC[C@@H](N)C(=O)O[C@](C)(F)S | 0 |
| C/C=C(/N)[C@H](O)O[C@](C)(F)S | 18 |
| CC[C@@]1(N)O[C@@H]1O[C@](C)(F)S | 26 |

| isomer | energy |
|---|---|
| C#CC(=C)C(=O)F | 0 |
| O=C=C=C/C=C/F | 16 |
| O=C=C1C/C1=C/F | 32 |

| isomer | energy |
|---|---|
| C/[S+]=C(/CS)OC(C)=O | 0 |
| C[SH+]C1(OC(C)=O)CS1 | 14 |
| CS/C(O)=C/[SH+]C(C)=O | 17 |
| C/[O+]=C(/C)OC(=S)CS | 18 |

| isomer | energy |
|---|---|
| C[C@@]12CC(=O)C[C@@H]1S2 | 0 |
| CC1=C(S)CC(=O)C1 | 2 |
| CC1(S)C=CC(=O)C1 | 2 |
| C=C1CC(=O)CC1S | 8 |
| C[C@@]12C=C(O)C[C@@H]1S2 | 12 |
| C[C@@]12CC(O)=C[C@@H]1S2 | 12 |

| isomer | energy |
|---|---|
| CCC1CC(=S)C=C(S)O1 | 0 |
| CCC1CC(=S)CC(=S)O1 | 1 |
| CC/C=C/C(=S)CC(=O)S | 3 |
| CCC1C=C(S)CC(=S)O1 | 5 |
| CC/C=C/C(=S)CC(O)=S | 8 |
| C/C=C/CC(=S)CC(=O)S | 8 |